Lowest calculated barriers found (gas phase, no zero-point energy; products apart, ions in contact; from a machine-learned potential, ±2 kJ/mol)

reactant: CCCC(C)/C(O)=C(/O)OC
product: CCCC(C)C(O)=C=O.CO
reaction energy: 100 kJ/mol
barrier: 197 kJ/mol

reactant: C=CCC(N)B(O)/C(C)=C\C
product: C/C=C(/C)B(O)C=N.C=CC
reaction energy: 60 kJ/mol
barrier: 184 kJ/mol

reactant: C=CCC(N)B(O)/C(C)=C\C
product: C/C=C(/C)B1O[C@H](C)C[C@@H]1N
reaction energy: -57 kJ/mol
barrier: 242 kJ/mol

reactant: C=CCC(N)B(O)/C(C)=C\C
product: C=C/C=C/B(O)/C(C)=C\C.N
reaction energy: 16 kJ/mol
barrier: 242 kJ/mol

reactant: CC1(C(=O)Cl)C=CCO1
product: Cc1ccco1.O=CCl
reaction energy: 30 kJ/mol
barrier: 195 kJ/mol

reactant: CC1(C(=O)Cl)C=CCO1
product: C[C@]12OC=C[C@H]1[C@]2(O)Cl
reaction energy: 103 kJ/mol
barrier: 245 kJ/mol

reactant: CC1(C(=O)Cl)C=CCO1
product: C=C(/C=C\CO)C(=O)Cl
reaction energy: 48 kJ/mol
barrier: 290 kJ/mol

reactant: CC1(C(=O)Cl)C=CCO1
product: C.O=C(Cl)c1ccco1
reaction energy: -1 kJ/mol
barrier: 298 kJ/mol

reactant: CC1(C(=O)Cl)C=CCO1
product: CC(=O)C1(Cl)C=CCO1
reaction energy: 11 kJ/mol
barrier: 361 kJ/mol

reactant: CNC(O)(N=N)OC
product: C=O.CN/C(O)=N/N
reaction energy: 0 kJ/mol
barrier: 156 kJ/mol

reactant: CNC(O)(N=N)OC
product: CN.COC(=O)N=N
reaction energy: 29 kJ/mol
barrier: 165 kJ/mol

reactant: CNC(O)(N=N)OC
product: C/N=C(/O)OC.N=N
reaction energy: 58 kJ/mol
barrier: 208 kJ/mol

reactant: CNC(O)(N=N)OC
product: C/N=C(/N=N)OC.O
reaction energy: 65 kJ/mol
barrier: 245 kJ/mol

reactant: C[C@]1(N)C=C[C@@]1(N)F
product: C/C(N)=C\C=C(\N)F
reaction energy: -46 kJ/mol
barrier: 137 kJ/mol

reactant: C[C@]1(N)C=C[C@@]1(N)F
product: CC1(N)C=CC1=N.F
reaction energy: 53 kJ/mol
barrier: 151 kJ/mol

reactant: C[C@]1(N)C=C[C@@]1(N)F
product: C/C(N)=C/C=C(\N)F
reaction energy: -59 kJ/mol
barrier: 180 kJ/mol

reactant: C[C@]1(N)C=C[C@@]1(N)F
product: C=CC(C)(N)C(=N)F
reaction energy: -45 kJ/mol
barrier: 306 kJ/mol

reactant: C[C@]1(N)C=C[C@@]1(N)F
product: C[C@]12N[C@H]1C[C@@]2(N)F
reaction energy: 24 kJ/mol
barrier: 330 kJ/mol

reactant: C[C@]1(N)C=C[C@@]1(N)F
product: C[C@]1(N)C[C@@H]2N[C@@]21F
reaction energy: 77 kJ/mol
barrier: 359 kJ/mol

reactant: C[C@]1(N)C=C[C@@]1(N)F
product: CC(N)/C=C\C(=N)F
reaction energy: -46 kJ/mol
barrier: 360 kJ/mol

reactant: CC(=O)OC(=[NH2+])CCl
product: CC(=[OH+])O/C(N)=C/Cl
reaction energy: 110 kJ/mol
barrier: 156 kJ/mol

reactant: CC(=O)OC(=[NH2+])CCl
product: CC#[O+].N=C(O)CCl
reaction energy: 184 kJ/mol
barrier: 264 kJ/mol

reactant: CC(=O)OC(=[NH2+])CCl
product: C=C(O)OC(=[NH2+])CCl
reaction energy: 101 kJ/mol
barrier: 360 kJ/mol

reactant: CC(=O)OC(=[NH2+])CCl
product: CC(=[NH2+])CCl.O=C=O
reaction energy: -72 kJ/mol
barrier: 362 kJ/mol